Computed reactions, easiest found (gas phase, electronic energies; reactants and products apart; ±0.6 kcal/mol)

# CP(C)C.OCCCO

| product | barrier (kcal/mol) | reaction energy (kcal/mol) |
|---|---|---|
| C[PH](C)(C)OCCCO | 40 | 11 |
| C.CP(C)OCCCO | 75 | -10 |